Isomers, calculated energies in kcal/mol (electronic energies, gas phase; best shapes found; from a machine-learned potential, ±0.8 kcal/mol)

C[Si@@]12C=C[C@H](CBr)[C@@H]1O[Si@H]2O < C[Si@@H]1C=C[C@H](CBr)C(=O)[Si@H]1O < C[Si@@H]1C=C[C@H](CBr)[C@@H](O)[Si]1=O
0.0, 26.2, 43.7